Isomers, calculated energies in kcal/mol (gas phase, electronic energies; best shapes found; ±0.8 kcal/mol)

N[C@H]1C(=O)NC(=O)[C@H]1Cc1ccccc1  0
N[C@H]1C(=O)N=C(O)[C@H]1Cc1ccccc1  17
NC(CCc1ccccc1)C(=O)N=C=O  18

CC(=S)/C(N)=C(/C)CO  0
C=C(CO)C(N)C(C)=S  6
C/C(S)=C(\N)C1(C)CO1  10
CC(=S)[C@H](N)[C@]1(C)CO1  11
C=C(S)[C@H](N)[C@]1(C)CO1  14

NOC1=CCC=CN1  0
NOC1=NC[C@H]2C[C@@H]12  2
NO[C@]12CC=C[C@H]1N2  17

CP(C)[C@H]1C(=O)NC(=O)[C@H]1N  0
CP(C)[C@H]1C(O)=NC(=O)[C@H]1N  16
CP(C)[C@H]1C(=O)N=C(O)[C@H]1N  17
CP(C)C1=C(O)NC(=O)C1N  20
C[PH](C)=CC(=O)NC(=O)C=N  37
CP(C)C(C(N)=O)C(N)=C=O  38
CP(C)[C@@H]1[C@@H]2N[C@@]1(O)NC2=O  46